Lowest calculated barriers found (gas phase, no zero-point energy; products apart; machine-learned potential, ±0.7 kcal/mol)

product, barrier, reaction energy (kcal/mol)

Start: C=C(/C=C/C(F)(F)F)OC
COC1=CC(C(F)(F)F)C1	47.3	5.5
C=[O+][C-](C)/C=C/C(F)(F)F	59.2	39.6
C=C=CCC(F)(F)F.C=O	68.1	28.2
C=C(C=C=C(F)F)OC.F	87.2	48.9
CO/C(=C/C=C(F)F)CF	97.4	20.6